Isomers by computed energy, kcal/mol (electronic energies, gas phase; best shapes found; ±0.6 kcal/mol)

| isomer | energy |
|---|---|
| C[C@@H]1CCC(F)(F)[C@@H]1S | 0 |
| CC(F)(F)C1SC1(C)C | 10 |
| C[C@@H]1CS[C@@H]1C(C)(F)F | 11 |
| C=C(C)C(S)C(C)(F)F | 15 |
| CC1(C)CC(F)(F)C1S | 17 |

| isomer | energy |
|---|---|
| C=C(C)C#CC(=S)P(C)C | 0 |
| CC1=C=C=C(P(C)C)SC1 | 30 |
| CC1=CC1=C=C(S)P(C)C | 39 |

| isomer | energy |
|---|---|
| N[C@@H]1SNC(=O)C[C@@H]1O | 0 |
| N[C@@H]1SN=C(O)C[C@@H]1O | 4 |
| CC(=O)NSC(N)C=O | 7 |
| N[C@@H]1SNC(O)=C[C@@H]1O | 20 |
| N=CC(O)C/C(O)=[NH+]\[S-] | 28 |
| C=C(O)NSC(N)C=O | 31 |
| N=CSNC(=O)C[CH-][OH2+] | 87 |

| isomer | energy |
|---|---|
| CN=C=S | 0 |
| N=CC=S | 18 |
| N=C1CS1 | 21 |
| NC=C=S | 27 |
| S=C1CN1 | 35 |
| SC1=NC1 | 38 |

| isomer | energy |
|---|---|
| COC(=O)C1=C(C)OC1F | 0 |
| C=C=C(C=O)C(O)(F)OC | 14 |
| C=C1OC(F)/C1=C(/O)OC | 23 |
| C=C1OC=C1C(O)(F)OC | 29 |

| isomer | energy |
|---|---|
| CCC#CC(=O)OC(C)=O | 0 |
| CCC(=C=C=O)OC(C)=O | 6 |
| CC(=O)OC(O)=C=C1CC1 | 37 |